Computed reactions and their energies (gas phase, no zero-point energy; closed-shell steps only; ±0.6 kcal/mol)

Reactant: CC[S+]=C=C(C)[O-]
Product: CCSC1=C(O)C1
Reaction energy: 7 kcal/mol

---

Reactant: CB1C=COC1(C)N
Product: CB(/C=C\[O-])C(C)=[NH2+]
Reaction energy: 7 kcal/mol

Reactant: CB1C=COC1(C)N
Product: C=C(N)B(C)/C=C\O
Reaction energy: 12 kcal/mol

Reactant: CB1C=COC1(C)N
Product: CB(CC=O)C(C)=N
Reaction energy: 12 kcal/mol

Reactant: CB1C=COC1(C)N
Product: CC(C)(N)/B=C\C=O
Reaction energy: 39 kcal/mol

Reactant: CB1C=COC1(C)N
Product: C=C(N)B(C)CC=O
Reaction energy: 9 kcal/mol

Reactant: CB1C=COC1(C)N
Product: C[BH-]1C=COC(C)=[NH+]1
Reaction energy: -2 kcal/mol